Computed reactions, easiest found (gas phase, no zero-point energy; products apart; closed-shell steps only; ±0.6 kcal/mol)

Start: CC(=N)/C(C)=C(/C)Cl
→ C=C(N)/C(C)=C(/C)Cl: barrier 65.6 kcal/mol, energy change +2.9 kcal/mol
→ C=C=C(C)C(C)=N.Cl: barrier 68.4 kcal/mol, energy change +25.8 kcal/mol
→ C=C(Cl)/C(C)=C(\C)N: barrier 93.8 kcal/mol, energy change +1.2 kcal/mol
→ C/C=C(\C)Cl.CC#N: barrier 95.3 kcal/mol, energy change +4.4 kcal/mol